Computed activation energies (gas phase, no zero-point energy; relative to the pair in contact; closed-shell steps only)

CC(=O)OCc1cccs1.C[O-]
* CC(=O)OCc1[c-]ccs1.CO, Ea = 0.28 ± 0.04 eV
* C=C([O-])OCc1cccs1.CO, Ea = 0.39 ± 0.04 eV


COC(=O)Cc1ccc(C(F)(F)F)cc1.[Br-]
* CBr.O=C([O-])Cc1ccc(C(F)(F)F)cc1, Ea = 2.87 ± 0.05 eV


COC(C)=O.[BH4-]
* B.C.CC(=O)[O-], Ea = 1.03 ± 0.02 eV
* CC=O.[BH3-]OC, Ea = 1.64 ± 0.02 eV
* CO.[BH3-]C(C)=O, Ea = 1.89 ± 0.02 eV
* [BH3-]C(C)(O)OC, Ea = 2.31 ± 0.02 eV
* [BH3-]CC(=O)OC.[H][H], Ea = 2.37 ± 0.02 eV
* C.[BH3-]C(=O)OC, Ea = 3.06 ± 0.02 eV


COC(=O)Cc1ccc(Cl)cc1.[Br-]
* CBr.O=C([O-])Cc1ccc(Cl)cc1, Ea = 2.88 ± 0.04 eV


COC(=O)Cc1ccc(OC)cc1.[C-]#N
* COc1ccc(CC([O-])(C#N)OC)cc1, Ea = 0.35 ± 0.05 eV
* COc1ccc(C([O-])(CC#N)OC)cc1, Ea = 2.60 ± 0.05 eV


C=C(C)COC(C)=O.[CH2-]C#N
* C=C(C)COC(C)([O-])CC#N, Ea = 0.21 ± 0.03 eV
* C=C(C)COC(=C)[O-].CC#N, Ea = 0.37 ± 0.03 eV
* C=C(C)CCC#N.CC(=O)[O-], Ea = 0.58 ± 0.03 eV


CC(=O)OCc1ccc(C(F)(F)F)cc1.C[O-]
* C=C([O-])OCc1ccc(C(F)(F)F)cc1.CO, Ea = 0.11 ± 0.05 eV


COC(=O)CSC.C[S-]
* CO/C([O-])=C/SC.CS, Ea = 0.50 ± 0.03 eV
* C=C([O-])OC.CSSC, Ea = 2.22 ± 0.09 eV
* COC([O-])(CS)CSC, Ea = 2.55 ± 0.03 eV